Isomers by computed energy, eV (gas phase, no zero-point energy; best shapes found; machine-learned potential, ±0.02 eV)

Cc1cc(C#N)n[nH]1 < Cc1cc(C#N)[nH]n1 < CC1=CC(C#N)N=N1 < CC1=CC(=C=N)N=N1 < C=C=NNC(=C)C#N
0.00, 0.04, 1.39, 1.84, 2.76